Easiest reactions found, calculated (gas phase, no zero-point energy; reactants and products apart; machine-learned potential)

**CC=N.O=P(O)(O)O**

| product | reaction energy (kcal/mol) | barrier (kcal/mol) | kind |
|---|---|---|---|
| CC(N)OP(=O)(O)O | -18.0 ± 0.6 | -4.8 ± 0.6 | addition |

* * *

**CS(=O)CC=N.c1ccncc1**

| product | reaction energy (kcal/mol) | barrier (kcal/mol) | kind |
|---|---|---|---|
| CS(=O)CC1NC2C=CC1N=C2 | +7.0 ± 0.9 | 31.6 ± 0.9 | [4+2] cycloaddition |
| C[S+](/C=C\[NH-])OC1C=CN=CC1 | +35.9 ± 0.8 | 70.0 ± 0.8 | addition |
| C[S+](/C=C\[NH-])OC1C=CC=NC1 | +39.6 ± 0.8 | 74.1 ± 0.9 | addition |
| [CH2-][S+](CC=N)OC1CC=CC=N1 | +41.9 ± 0.8 | 79.5 ± 0.8 | addition |

* * *

**CCC(C)=N.c1ccncc1**

| product | reaction energy (kcal/mol) | barrier (kcal/mol) | kind |
|---|---|---|---|
| CC[C@]1(C)N[C@@H]2C=C[C@H]1C=N2 | +10.2 ± 0.8 | 35.3 ± 0.8 | [4+2] cycloaddition |
| C/C=C(/C)NC1C=CN=CC1 | +19.0 ± 0.8 | 57.6 ± 0.8 | addition |

* * *

**CC(=N)O.c1ccncc1**

| product | reaction energy (kcal/mol) | barrier (kcal/mol) | kind |
|---|---|---|---|
| C[C@]1(O)N[C@H]2C=C[C@@H]1N=C2 | +18.6 ± 0.7 | 44.7 ± 0.7 | [4+2] cycloaddition |
| CC(=O)NC1C=CC=NC1 | +2.9 ± 0.7 | 46.9 ± 0.7 | addition |
| CC(=O)NC1C=CN=CC1 | +1.8 ± 0.7 | 53.0 ± 0.7 | addition |
| C.N=C=O.c1ccncc1 | +2.9 ± 0.7 | 59.5 ± 0.7 | loss of methane |
| C=C(O)NC1CC=CC=N1 | +24.6 ± 0.7 | 64.2 ± 0.7 | addition |
| N=C(O)CC1C=CCC=N1 | +9.8 ± 0.7 | 70.2 ± 0.7 | addition |
| N=C(O)CC1C=CCN=C1 | +12.2 ± 0.7 | 73.2 ± 0.8 | addition |

* * *

**COCC=N.c1ccncc1**

| product | reaction energy (kcal/mol) | barrier (kcal/mol) | kind |
|---|---|---|---|
| COC[C@H]1N[C@H]2C=C[C@@H]1C=N2 | +4.2 ± 0.8 | 30.0 ± 0.8 | [4+2] cycloaddition |
| COCC1NC2C=CN1C=C2 | +26.2 ± 0.8 | 45.6 ± 0.8 | [4+2] cycloaddition |
| COCC(=N)C1C=CCN=C1 | +6.4 ± 0.8 | 56.6 ± 0.8 | addition |
| N=CCOCC1C=CCC=N1 | +6.5 ± 0.8 | 76.1 ± 0.8 | addition |

* * *

**CC(=N)[SiH3].c1ccncc1**

| product | reaction energy (kcal/mol) | barrier (kcal/mol) | kind |
|---|---|---|---|
| C[C@]1([SiH3])N[C@H]2C=C[C@@H]1C=N2 | +8.4 ± 0.7 | 30.0 ± 0.7 | [4+2] cycloaddition |
| C[C@]1([SiH3])N[C@H]2C=C[C@@H]1N=C2 | +10.4 ± 0.7 | 33.0 ± 0.7 | [4+2] cycloaddition |
| CC(=N)[SiH2]C1C=CCN=C1 | +0.6 ± 0.7 | 40.5 ± 0.7 | addition |
| C=C([SiH3])NC1C=CC=NC1 | +15.4 ± 0.7 | 57.4 ± 0.7 | addition |

* * *

**CC(=N)c1cccs1.c1cc[nH]c1**

| product | reaction energy (kcal/mol) | barrier (kcal/mol) | kind |
|---|---|---|---|
| CC1=C2SC=C[C@H]2[C@@H]2NC=C[C@@H]2N1 | +10.0 ± 0.9 | 42.4 ± 0.9 | [4+2] cycloaddition |
| CC(=N)[C@]1([C@H]2C=CC=N2)C=CCS1 | +14.7 ± 0.9 | 51.6 ± 1.0 | addition |
| CC(=N)C1=CC[C@H]([C@H]2C=CN=C2)S1 | +13.8 ± 0.9 | 59.9 ± 0.9 | addition |
| CC(=N)c1cc(C2C=CCN2)cs1 | +4.7 ± 0.9 | 64.0 ± 0.9 | addition |
| CC(=N)C1(n2cccc2)CC=CS1 | +5.4 ± 0.9 | 67.6 ± 1.0 | addition |

* * *

**CC(=N)CC#N.c1cc[nH]c1**

| product | reaction energy (kcal/mol) | barrier (kcal/mol) | kind |
|---|---|---|---|
| C[C@](N)(CC#N)[C@H]1C=CN=C1 | -1.6 ± 0.8 | 31.3 ± 0.8 | addition |
| C/C(=C\C#N)NC1CC=CN1 | -1.9 ± 0.8 | 41.6 ± 0.8 | addition |
| CC(=N)CC(=N)C1C=CN=C1 | +9.6 ± 0.8 | 49.0 ± 0.8 | addition |
| C=C(CC#N)NC1C=CNC1 | +10.3 ± 0.8 | 49.6 ± 0.8 | addition |
| C/C(CC#N)=N/C1C=CNC1 | +8.3 ± 0.8 | 68.2 ± 2.2 | addition |
| CC(=N)C/C=N/C1C=CN=C1 | +20.2 ± 0.8 | 69.0 ± 0.8 | addition |

* * *

**CC(=N)C(=O)O.c1cc[nH]c1**

| product | reaction energy (kcal/mol) | barrier (kcal/mol) | kind |
|---|---|---|---|
| CC(=N)C(=O)OC1CC=CN1 | +6.0 ± 0.8 | 28.9 ± 0.8 | addition |
| CC(=N)C(O)(O)n1cccc1 | -2.8 ± 0.8 | 50.0 ± 0.8 | addition |
| CC(=N)C(O)(O)c1ccc[nH]1 | -4.4 ± 0.8 | 67.4 ± 0.8 | addition |
| CC(=N)C(O)(O)C1C=C=CN1 | +66.3 ± 0.8 | 94.0 ± 0.8 | addition |

* * *

**N=CCN.c1cc[nH]c1**

| product | reaction energy (kcal/mol) | barrier (kcal/mol) | kind |
|---|---|---|---|
| NC[C@H](N)[C@H]1C=CN=C1 | -1.4 ± 0.6 | 23.5 ± 0.6 | addition |
| N/C=C\NC1CC=CN1 | +3.0 ± 0.6 | 48.2 ± 0.6 | addition |
| N=C[C@H](N)[C@@H]1C=CCN1 | +2.9 ± 0.6 | 56.9 ± 0.6 | addition |

* * *

**CP(C)CC=N.[SiH4]**

| product | reaction energy (kcal/mol) | barrier (kcal/mol) | kind |
|---|---|---|---|
| CP(C)C/C=N\[SiH3].[H][H] | -1.8 ± 0.5 | 43.4 ± 0.5 |  |
| CP(C)CCN[SiH3] | -34.3 ± 0.5 | 45.3 ± 0.5 | addition |
| CP(C)CC(N)[SiH3] | -19.4 ± 0.5 | 50.7 ± 0.5 | addition |

* * *

**N=CCCF.[SiH4]**

| product | reaction energy (kcal/mol) | barrier (kcal/mol) | kind |
|---|---|---|---|
| FCCCN[SiH3] | -36.0 ± 0.4 | 47.5 ± 0.4 | addition |
| FCC/C=N\[SiH3].[H][H] | -0.2 ± 0.4 | 48.5 ± 0.4 |  |
| CCC=N.F[SiH3] | -50.5 ± 0.4 | 65.5 ± 0.4 |  |
| FCC/C=N/[SiH3].[H][H] | -4.2 ± 0.4 | 67.3 ± 0.5 |  |